Lowest calculated barriers found (gas phase, electronic energies; relative to separate molecules; products apart, ions in contact)

C#CCc1ccco1.C#N
- N=CC=C=Cc1ccco1: ΔE -69 ± 3 kJ/mol, barrier 140 ± 3 kJ/mol
- C#C/C=C1\OC=CC1C=N: ΔE 16 ± 3 kJ/mol, barrier 168 ± 3 kJ/mol
- C=NC=C=Cc1ccco1: ΔE -25 ± 3 kJ/mol, barrier 179 ± 3 kJ/mol
- C#C/C=C1\OC=CC1N=C: ΔE 54 ± 3 kJ/mol, barrier 197 ± 3 kJ/mol
- C=C(C#N)Cc1ccco1: ΔE -182 ± 3 kJ/mol, barrier 346 ± 3 kJ/mol
CS(=O)C=O.c1ccncc1
- CS(=O)C1OC2C=CC1C=N2: ΔE 36 ± 3 kJ/mol, barrier 125 ± 3 kJ/mol
- C[S+]1[CH-]OC2C=NC=CC2O1: ΔE 228 ± 3 kJ/mol, barrier 336 ± 9 kJ/mol
CBC.Oc1ccco1
- CB(C)C1C=COC1=O.[H][H]: ΔE -46 ± 3 kJ/mol, barrier 24 ± 3 kJ/mol
- CB(C)C1CC=C(O)O1: ΔE -79 ± 3 kJ/mol, barrier 30 ± 3 kJ/mol
- CB(C)[C@H]1C=C[C@H](O)O1: ΔE -72 ± 3 kJ/mol, barrier 81 ± 3 kJ/mol
- CB[C@H]1C=CO[C@]1(C)O: ΔE -60 ± 3 kJ/mol, barrier 126 ± 3 kJ/mol
C=CN(C)C.COCC=O
- COCC(O)/C=C/N(C)C: ΔE -77 ± 3 kJ/mol, barrier 190 ± 3 kJ/mol
- C/N=C/CC(COC)OC: ΔE -60 ± 3 kJ/mol, barrier 281 ± 3 kJ/mol
- COC(CCC=O)N(C)C: ΔE -112 ± 3 kJ/mol, barrier 313 ± 4 kJ/mol
- CN(C)C1COCCOC1: ΔE -72 ± 3 kJ/mol, barrier 322 ± 9 kJ/mol
- C[NH+](C)[CH-]CCOCC=O: ΔE 151 ± 3 kJ/mol, barrier 329 ± 3 kJ/mol
CS[C@H](C=S)[C@@H]1OC1(C)C
- C=S.CC1(C)OC1/C=C/S: ΔE 111 ± 3 kJ/mol, barrier 156 ± 3 kJ/mol
- CS/C=C/SC(C)(C)C=O: ΔE -81 ± 3 kJ/mol, barrier 167 ± 3 kJ/mol
- CS/C(C=S)=C/C(C)(C)O: ΔE -40 ± 3 kJ/mol, barrier 237 ± 3 kJ/mol
- CS/C(=C\S)C1OC1(C)C: ΔE -16 ± 3 kJ/mol, barrier 256 ± 3 kJ/mol
- CSC(C=S)C(=O)C(C)C: ΔE -89 ± 3 kJ/mol, barrier 257 ± 9 kJ/mol
- C=C(C)[C@@H](O)[C@@H](C=S)SC: ΔE -28 ± 3 kJ/mol, barrier 258 ± 3 kJ/mol
- CS[C@@H]1[C@@H](S)C[C@@]2(C)O[C@@H]12: ΔE -72 ± 3 kJ/mol, barrier 266 ± 3 kJ/mol
COC(C(C)=N)C(=S)S
- COC(C(C)=[NH2+])C(=S)[S-]: ΔE 39 ± 3 kJ/mol, barrier 51 ± 3 kJ/mol
- CO/C(C(=S)S)=C(\C)N: ΔE -31 ± 3 kJ/mol, barrier 255 ± 3 kJ/mol
- C=C=N.COC=C(S)S: ΔE 171 ± 3 kJ/mol, barrier 286 ± 3 kJ/mol
CBC.Nc1ccco1
- C[BH-]1OC(=[NH2+])C=CC1C: ΔE -163 ± 3 kJ/mol, barrier 71 ± 3 kJ/mol
- C[B-]1(C)CC=CC(=[NH2+])O1: ΔE -198 ± 3 kJ/mol, barrier 105 ± 3 kJ/mol
- C[BH-](C)C1=CC=[O+]C1N: ΔE 78 ± 3 kJ/mol, barrier 149 ± 3 kJ/mol
- CB(C)O/C=C\C=C\N: ΔE -172 ± 3 kJ/mol, barrier 169 ± 3 kJ/mol
- C[BH-]1CC2(N)C=CC[O+]12: ΔE -46 ± 3 kJ/mol, barrier 191 ± 3 kJ/mol
C=C(CCC)C(Br)NC
- C=C(/C=[NH+]/C)CCC.[Br-]: ΔE 26 ± 3 kJ/mol, barrier 71 ± 3 kJ/mol
- C=N.CCC/C(C)=C\Br: ΔE 91 ± 3 kJ/mol, barrier 273 ± 3 kJ/mol
- C=C.C=C(C)C(Br)NC: ΔE 105 ± 3 kJ/mol, barrier 279 ± 3 kJ/mol